Calculated relative energies of isomers, kcal/mol (gas phase, no zero-point energy; best shapes found; ±0.6 kcal/mol)

| isomer | energy |
|---|---|
| C[Si@H]1C[C@@H](SN)O/C1=C/O | 0.0 |
| C[Si@H]1C[C@@H](SN)O[C@@H]1[C]O | 37.7 |
| C[SiH2]CC(OC#CO)SN | 55.0 |

---

| isomer | energy |
|---|---|
| CC(=S)C(O)(F)CN | 0.0 |
| C[C@H]1SNC[C@@]1(O)F | 0.0 |
| C=C(S)C(O)(F)CN | 4.2 |
| C[C@]1(S)NC[C@@]1(O)F | 12.8 |
| C[C@]1(S)O[C@]1(F)CN | 18.5 |